Addition, calculated barrier and reaction energy (gas phase, no zero-point energy; relative to separate molecules; closed-shell steps only)

barrier, reaction energy in kJ/mol
C=CN(C)C.CN=C=O | C=NC(=O)C(C)N(C)C | 177 ± 3 | -20 ± 3
N#CCCN=C=O.O=CO | N#CC/C=N\C(=O)OCO | 226 ± 3 | 47 ± 3
C=CCCN=C=O.F | CC(F)CCN=C=O | 197 ± 2 | -71 ± 2
C1=CCC=C1.COCCN=C=O | COCC/N=C(/O)C1C=CC=C1 | 277 ± 4 | -5 ± 4
C=C(C)CN=C=O.F | C=C(C)C/N=C(/O)F | 158 ± 2 | 12 ± 2
COC(=O)CN=C=O.Oc1ccccc1 | COC(=O)C/N=C(/O)Oc1ccccc1 | 188 ± 4 | 11 ± 4
Br.O=C=NCc1ccncc1 | O=C=NC[C@@H]1C=CN=C[C@H]1Br | 222 ± 4 | 52 ± 3
C=CC(C)OP.CC(F)C=C=N | C[C@H](CC[C@@H](C#N)[C@@H](C)F)OP | 104 ± 4 | -205 ± 4
CC(C)CN=C=O.CS | CS/C(O)=N/CC(C)C | 179 ± 3 | -9 ± 3
Br.C=CCN=C=O | O=C=NCCCBr | 163 ± 2 | -94 ± 2
CN=C=O.c1c[nH]cn1 | C=NC(=O)C1CN=CN1 | 193 ± 3 | 46 ± 3
Cl.O=C=NCC1CCC1 | O/C(Cl)=N/CC1CCC1 | 108 ± 3 | 10 ± 3
C=P.CN=C=O | C=PO/C=N\C | 208 ± 2 | -48 ± 2
CS.N#CCCN=C=O | CSC(=N)CCN=C=O | 195 ± 3 | -54 ± 3
C=CN(C)C.NCN=C=O | CC(C(=O)/N=C\N)N(C)C | 171 ± 3 | -95 ± 3
C=P.CS(=O)(=O)CN=C=O | C=S(=O)(CN=C=O)OPC | 169 ± 3 | 48 ± 3
O=C=NCC1CCC1.[SiH4] | [SiH3]O/C=N\CC1CCC1 | 174 ± 3 | -105 ± 3
CC(=O)NCN=C=O.CN(C)C | CC(=O)NC/N=C(/O)CN(C)C | 346 ± 4 | -28 ± 4
C=P.O=C=NCC1CO1 | O=C(CP)/N=C\C1CO1 | 120 ± 3 | -61 ± 3
CS.O=C=NCOC(F)(F)F | O=C(CS)NCOC(F)(F)F | 375 ± 3 | -87 ± 3
CCCN=C=O.P | CCC/N=C(/O)P | 219 ± 2 | -9 ± 2
C#N.O=C=NCC=O | N=CC(=O)/N=C/C=O | 190 ± 2 | 33 ± 2
C=[N+]=[N-].O=C=NCO | N#[N+]C/C([O-])=N/CO | 60 ± 2 | 48 ± 2
C=CO.O=C=NCC1CO1 | C[C@@H](O)C(=O)/N=C\[C@H]1CO1 | 196 ± 3 | -51 ± 3
Br.O=C=NCc1ccc(Cl)cc1 | O=C=NCC1=CCC(Cl)(Br)C=C1 | 192 ± 4 | 61 ± 4